Calculated start, saddle point and product (gas phase, electronic energies; ±0.5 kcal/mol)

CN/N=C/C1CN1 → C=[NH+][CH-]/C=N/NC (ring opening)

Reactant (Å):
C -2.218 1.068 1.382
N -1.586 -0.159 0.928
N -0.399 0.087 0.273
C 0.507 -0.810 0.326
C 1.748 -0.655 -0.463
C 1.648 -0.587 -1.945
N 1.980 0.606 -1.162
H -3.162 0.809 1.855
H -2.421 1.693 0.517
H -1.604 1.634 2.087
H -1.472 -0.830 1.680
H 0.383 -1.717 0.921
H 2.631 -1.102 -0.027
H 0.653 -0.660 -2.363
H 2.452 -0.976 -2.552
H 1.138 1.163 -1.049

Transition state (Å), 38 kcal/mol above it:
C -2.289 1.126 1.293
N -1.564 -0.117 1.120
N -0.436 0.019 0.369
C 0.467 -0.914 0.500
C 1.668 -0.813 -0.237
C 1.778 -0.332 -2.276
N 1.928 0.288 -1.030
H -3.215 0.917 1.824
H -2.529 1.526 0.312
H -1.718 1.876 1.847
H -1.419 -0.625 1.985
H 0.318 -1.755 1.176
H 2.436 -1.566 -0.180
H 0.903 -0.939 -2.464
H 2.561 -0.248 -3.017
H 1.390 1.119 -0.815

Product (Å), at 12 kcal/mol:
C -1.887 1.658 1.567
N -1.595 0.245 1.405
N -0.618 0.050 0.428
C 0.009 -1.080 0.467
C 1.011 -1.403 -0.491
C 2.172 -0.506 -2.436
N 1.317 -0.486 -1.419
H -2.619 1.768 2.364
H -2.320 2.034 0.643
H -1.002 2.257 1.805
H -1.299 -0.159 2.287
H -0.210 -1.823 1.235
H 1.529 -2.346 -0.502
H 2.756 -1.392 -2.615
H 2.264 0.380 -3.036
H 0.772 0.364 -1.294

Changing bonds at start, saddle and product (Å; atoms numbered as listed): C5–C6 1.49, 2.10, 2.44